Calculated reaction path (gas phase, no zero-point energy; ±0.4 kcal/mol)

O=C1C=CC(O)C1=O → O=C1C=CC(=O)C1O

12
reactant, positions in Å
O -0.6 1.3 2.3
C -0.4 0.7 1.3
C -1.5 0.0 0.4
C -0.9 -0.7 -0.6
C 0.6 -0.6 -0.5
O 1.1 -0.3 -1.8
C 0.9 0.4 0.5
O 1.9 1.0 0.7
H -2.5 0.1 0.6
H -1.4 -1.2 -1.3
H 1.0 -1.6 -0.2
H 2.0 0.1 -1.6

12
transition state, 49.7 kcal/mol above the reactant
O -0.6 1.2 2.2
C -0.4 0.6 1.2
C -1.5 -0.1 0.4
C -1.0 -0.6 -0.7
C 0.4 -0.3 -0.8
O 1.3 -0.4 -1.8
C 0.9 0.3 0.5
O 2.0 0.9 0.5
H -2.5 -0.2 0.7
H -1.5 -1.2 -1.5
H 1.0 -1.0 0.6
H 2.1 0.1 -1.5

12
product, -5.9 kcal/mol relative to the reactant
O -0.4 1.0 2.1
C -0.4 0.4 1.1
C -1.5 -0.1 0.3
C -1.1 -0.6 -0.9
C 0.4 -0.4 -1.0
O 1.1 -0.5 -2.0
C 0.9 -0.1 0.4
O 1.9 0.9 0.4
H -2.5 -0.0 0.6
H -1.7 -1.0 -1.7
H 1.2 -1.0 0.9
H 2.4 0.7 -0.4

Changing bonds at start, saddle and product (Å; atoms numbered as listed): C5-H11 1.10, 1.60, 2.13; O6-H12 0.96, 0.99, 2.42; C7-H11 2.15, 1.26, 1.10; O8-H12 2.49, 2.11, 0.96


C=C1CCC(=N)O1 → C=C(O)CCC#N

14
reactant, positions in Å
C 0.5 -1.4 -1.8
C 0.3 -0.6 -0.8
C 0.9 -0.6 0.6
C -0.2 0.2 1.4
C -0.8 1.0 0.4
N -1.5 2.1 0.6
O -0.6 0.5 -0.9
H -0.0 -1.2 -2.8
H 1.2 -2.2 -1.7
H 1.1 -1.6 0.9
H 1.8 -0.0 0.6
H -0.9 -0.5 1.8
H 0.2 0.7 2.2
H -1.8 2.5 -0.3

14
transition state, 65.5 kcal/mol above the reactant
C 0.5 -1.1 -1.9
C 0.1 -0.4 -0.8
C 0.7 -0.5 0.5
C -0.3 0.0 1.5
C -0.9 1.2 0.9
N -1.1 2.3 0.5
O -1.0 0.3 -0.9
H 0.1 -1.1 -2.9
H 1.4 -1.8 -1.8
H 1.0 -1.5 0.8
H 1.6 0.2 0.6
H -1.1 -0.7 1.7
H 0.1 0.3 2.5
H -1.1 1.7 -0.6

14
product, 3.3 kcal/mol relative to the reactant
C 0.1 -1.6 -1.6
C 0.1 -0.4 -1.0
C 0.8 -0.1 0.3
C -0.1 0.1 1.5
C -0.8 1.4 1.3
N -1.3 2.4 1.2
O -0.6 0.6 -1.5
H -0.4 -1.7 -2.5
H 0.7 -2.4 -1.2
H 1.4 -1.0 0.5
H 1.5 0.7 0.2
H -0.9 -0.7 1.6
H 0.4 0.2 2.4
H -0.7 1.4 -0.9

Changing bonds at start, saddle and product (Å; atoms numbered as listed): C5-O7 1.38, 1.95, 3.00; N6-H14 1.02, 1.24, 2.45; O7-H14 2.39, 1.38, 0.96